Calculated barriers (electronic energies, gas phase; relative to separate molecules; closed-shell steps only)

Reactant: C#C/N=C(/C)S.C#CC(S)CC
Product: CC[C@@H](S)C1=C[C@](C)(S)N=C=C1
Barrier: 135 ± 4 kJ/mol

Reactant: C#CCOC#C.C=C1CCC1
Product: C#CCOC(=C)CC1=CCC1
Barrier: 126 ± 2 kJ/mol

Reactant: S=C=C1C[C@@H]2C[C@@H]2N1
Product: S=CC1=N[C@H]2C[C@H]2C1
Barrier: 219 ± 9 kJ/mol

Reactant: S=C=C1C[C@@H]2C[C@@H]2N1
Product: CC1C=CC(=C=S)N1
Barrier: 319 ± 2 kJ/mol

Reactant: S=C=C1C[C@@H]2C[C@@H]2N1
Product: C=CC1CC(=N)C1=S
Barrier: 320 ± 9 kJ/mol

Reactant: S=C=C1C[C@@H]2C[C@@H]2N1
Product: CC1C=NC(=C=S)C1
Barrier: 343 ± 2 kJ/mol

Reactant: S=C=C1C[C@@H]2C[C@@H]2N1
Product: S=C=C1CCCC=N1
Barrier: 356 ± 2 kJ/mol

Reactant: CC([O-])[Si](C)(C)C
Product: [CH2-][Si](C)(C)C(C)O
Barrier: 69 ± 2 kJ/mol

Reactant: CC([O-])[Si](C)(C)C
Product: [CH2-]C(O)[Si](C)(C)C
Barrier: 156 ± 2 kJ/mol

Reactant: CC([O-])[Si](C)(C)C
Product: C[C-](O)[Si](C)(C)C
Barrier: 214 ± 2 kJ/mol

Reactant: COc1ccc(C2(C)OCCO2)cc1
Product: COC1=C[C@@H]2[C@H](C=C1)[C@@]2(C)OCC=O
Barrier: 404 ± 9 kJ/mol

Reactant: CC(O)ON(C)S
Product: CC(O)O.CN=S
Barrier: 160 ± 2 kJ/mol